Easiest reactions found, calculated (gas phase, no zero-point energy; relative to the pair in contact; products in contact; from a machine-learned potential, ±4 kJ/mol)

{"reactant": "C=C[O-].CC(=O)OCC(F)(F)F", "reactions_kj_mol": [{"product": "C=C([O-])OCC(F)(F)F.C=CO", "barrier": 27, "reaction_energy": 5, "type": "hydrogen transfer between molecules"}, {"product": "C=C([O-])OCC(F)(F)F.CC=O", "barrier": 53, "reaction_energy": -7, "type": "hydrogen transfer between molecules"}, {"product": "C=COCOC(C)=O.F[C-](F)F", "barrier": 234, "reaction_energy": 132, "type": "substitution at carbon"}]}